Addition, calculated reaction energy and barrier (gas phase, no zero-point energy; relative to separate molecules; closed-shell steps only; ±0.8 kcal/mol)

reaction energy, barrier in kcal/mol
CC1(Br)N=C1N.OBCO | CC1(Br)C(=[NH2+])N1[BH-](O)CO | -9.1 | -2.1
C/C=C1\NCS1.F/C=C\C(=S)S | FC(C=C(S)S)C/C=C1\NCS1 | -18.0 | 47.4
CC(=O)C(F)Cl.F/C(Cl)=N\CBr | C[C@H](O[C@](F)(Cl)/N=C\Br)[C@H](F)Cl | -10.3 | 40.9
CC1=CC(=N)C1.N=CSC1CC1 | C[C@H]1CC(=N)[C@@H]1/N=C\SC1CC1 | -20.1 | 61.5
CC(C=O)CS.NC(N)=CCF | C[C@H](CS)[C@H](O)C(N)(N)/C=C\F | -2.5 | 46.3
C=CC(N)(O)F.O=C=C1N=N1 | C=CC(O)(F)NC(=O)C1=NN1 | -40.5 | 35.0